Easiest reactions found, calculated (gas phase, no zero-point energy; reactants and products apart; closed-shell steps only; machine-learned potential)

# CC(=O)OC(=O)CC1CO1.O

| product | reaction energy (kJ/mol) | barrier (kJ/mol) |
|---|---|---|
| CC(=O)O.O=C(O)CC1CO1 | -51 ± 2 | 86 ± 2 |
| CC(=O)OC(O)(O)CC1CO1 | -48 ± 2 | 143 ± 2 |
| CC(=O)OC(=O)CC(O)CO | -123 ± 2 | 202 ± 2 |

# CC(=O)OC(=O)CF.O

| product | reaction energy (kJ/mol) | barrier (kJ/mol) |
|---|---|---|
| CC(=O)OC(O)(O)CF | -51 ± 3 | 142 ± 3 |
| CC(O)(O)OC(=O)CF | -46 ± 3 | 146 ± 3 |
| CC(=O)O.O=C(O)CF | -51 ± 3 | 146 ± 3 |

# COCC(=O)OC(C)=O.O

| product | reaction energy (kJ/mol) | barrier (kJ/mol) |
|---|---|---|
| COCC(=O)OC(C)(O)O | -40 ± 2 | 150 ± 2 |
| CC(=O)O.COCC(=O)O | -46 ± 2 | 155 ± 2 |

# CC(=O)OC(=O)C[Si](C)(C)C.O

| product | reaction energy (kJ/mol) | barrier (kJ/mol) |
|---|---|---|
| CC(O)(O)OC(=O)C[Si](C)(C)C | -46 ± 4 | 193 ± 4 |

# CN(C)CF

| product | reaction energy (kJ/mol) | barrier (kJ/mol) |
|---|---|---|
| C=NC.CF | 97 ± 2 | 406 ± 2 |
| CCN(C)F | 157 ± 1 | 437 ± 2 |

# NCF

| product | reaction energy (kJ/mol) | barrier (kJ/mol) |
|---|---|---|
| C=N.F | 77 ± 1 | 207 ± 1 |
| N=CF.[H][H] | 127 ± 1 | 454 ± 1 |

# FCc1ccc(Cl)cc1

| product | reaction energy (kJ/mol) | barrier (kJ/mol) |
|---|---|---|
| FC=C1C=CC(Cl)C=C1 | 106 ± 3 | 405 ± 3 |

# OB(O)CF

| product | reaction energy (kJ/mol) | barrier (kJ/mol) |
|---|---|---|
| OCB(O)F | -16 ± 1 | 255 ± 1 |
| F.OB1CO1 | 187 ± 1 | 277 ± 1 |
| CF.O=BO | 109 ± 2 | 315 ± 1 |
| OB1OC1F.[H][H] | 273 ± 1 | 450 ± 2 |

# FCc1ccccc1

| product | reaction energy (kJ/mol) | barrier (kJ/mol) |
|---|---|---|
| C=C1C=CC=CC1F | 122 ± 2 | 295 ± 2 |
| FC=C1C=CCC=C1 | 109 ± 2 | 402 ± 2 |
| FC[C@@]12[C@H]3[C@@H]1C=C[C@H]32 | 304 ± 3 | 415 ± 2 |
| FC[C@]12C=C[C@@H]3[C@H]1[C@@H]32 | 307 ± 3 | 439 ± 2 |

# COc1ccc(CF)cc1

| product | reaction energy (kJ/mol) | barrier (kJ/mol) |
|---|---|---|
| C=O.FCc1ccccc1 | 56 ± 3 | 451 ± 3 |
| COC1=C=CC(CF)=CC1 | 292 ± 3 | 462 ± 3 |

# COCF

| product | reaction energy (kJ/mol) | barrier (kJ/mol) |
|---|---|---|
| C=[O+][CH2-].F | 286 ± 1 | 300 ± 1 |
| C=O.CF | 74 ± 1 | 345 ± 1 |
| C.O=CF | -38 ± 1 | 364 ± 8 |
| C1CO1.F | 92 ± 1 | 379 ± 1 |
| CCOF | 287 ± 1 | 506 ± 1 |

# CS(=O)CF

| product | reaction energy (kJ/mol) | barrier (kJ/mol) |
|---|---|---|
| C[S+](O)[CH-]F | 122 ± 1 | 208 ± 2 |
| [CH2-][S+](O)CF | 114 ± 2 | 212 ± 1 |
| C=S=O.CF | 55 ± 1 | 334 ± 2 |